Computed reactions and their energies (gas phase, no zero-point energy; products apart; machine-learned potential)

Reactions of CN[C@@](C)(O)[C@H](C)C=O

| product | reaction energy (kcal/mol) |
|---|---|
| C/C=C\O.C/N=C(/C)O | 17.5 ± 0.6 |
| C[C@@H]1[C@@H](O)N(C)[C@@]1(C)O | 3.1 ± 0.6 |
| CN/C(C)=C(/C)C=O.O | 1.8 ± 0.6 |
| C=C(O)C(C)C=O.CN | 21.0 ± 0.6 |
| C.CNC(=O)C(C)C=O | -8.2 ± 0.6 |

Reactions of CCC(=O)CN=S

| product | reaction energy (kcal/mol) |
|---|---|
| C=NSC(=O)CC | -21.7 ± 2.1 |
| C/C=C(\[O-])C[NH+]=S | 15.3 ± 2.1 |
| C/C=C(/[O-])C[NH+]=S | 16.7 ± 2.1 |
| C=NS.CC=C=O | 13.5 ± 2.1 |
| CCC1(O)C=NS1 | -7.1 ± 2.1 |
| CC/C(O)=C\N=S | -2.8 ± 2.1 |